Computed reactions, easiest found (gas phase, no zero-point energy; reactants and products apart; closed-shell steps only; from a machine-learned potential, ±0.5 kcal/mol)

reaction, barrier, reaction energy (kcal/mol)
CC1(Cl)CC(Cl)=C1O>>C=C(Cl)/C(O)=C(\C)Cl,36.0,-2.9
CC1(Cl)CC(Cl)=C1O>>CC1=CC(Cl)=C1O.Cl,64.4,55.5
CC1(Cl)CC(Cl)=C1O>>CC(Cl)CC(Cl)=C=O,80.1,-1.5
CC(C)CC(O)Cl>>CC(C)CC=O.Cl,31.7,11.2
CC(C)CC(O)Cl>>CC(C)/C=C/O.Cl,44.1,20.2
CC(C)CC(O)Cl>>CC(C)C(O)CCl,73.7,1.8
CC(C)CC(O)Cl>>CC(C)/C=C\Cl.O,78.8,16.6
CC(C)CC(O)Cl>>C[C@H]1CO[C@H](Cl)C1.[H][H],112.5,27.2
CC(=O)/C(C)=C(\C)C(C)O>>C=C(O)/C(C)=C(\C)C(C)O,67.4,11.2
CC(=O)/C(C)=C(\C)C(C)O>>C=C(C(C)=O)/C(C)=C\C.O,70.8,9.8
CC(=O)/C(C)=C(\C)C(C)O>>C=C/C(C)=C(\C)C(C)=O.O,71.1,10.5
CC(=O)/C(C)=C(\C)C(C)O>>C=C([C@H](C)O)[C@@]1(C)O[C@@H]1C,77.3,20.4
CC(=O)/C(C)=C(\C)C(C)O>>C.C=C(C(C)=C=O)C(C)O,80.8,20.2
FC=C=CBr.O=C1NNC1O>>OC1NN=C1O/C(=C\Br)CF,42.5,-18.0